Partners for CC(=O)/C=C/CF: lowest calculated barriers found (gas phase, no zero-point energy; relative to separate molecules; ±3 kJ/mol)

formaldehyde oxide: CC(=O)[C@H]1OOC[C@@H]1CF, barrier -27 kJ/mol, ΔE -274 kJ/mol
methylborane: CBC(CF)CC(C)=O, barrier -6 kJ/mol, ΔE -144 kJ/mol
hydroxyborane: C/C(=C/CCF)OBO, barrier 43 kJ/mol, ΔE -220 kJ/mol
diazomethane: CC(=O)[C@H]1N=NC[C@@H]1CF, barrier 47 kJ/mol, ΔE -154 kJ/mol
pyridine: CC(=O)[C@H]1[C@H](CF)[C@H]2C=C[C@@H]1N=C2, barrier 109 kJ/mol, ΔE -24 kJ/mol
methanethiol: CSC(C)(O)/C=C/CF, barrier 154 kJ/mol, ΔE -46 kJ/mol